Loss of carbon dioxide: 7 computed examples (electronic energies, gas phase; closed-shell steps only; ±0.6 kcal/mol)

(barrier; kcal/mol)
O=C(O)n1ccnn1 → O=C=O.c1cn[nH]n1: 18.7
[N-]=[N+]=NC(=O)CC(=O)O → C=C(O)N=[N+]=[N-].O=C=O: 30.8
O=C(O)C1C=CC=C1 → C1=CCC=C1.O=C=O: 42.1
CC1N=C1C(=O)O → O=C=O.[C-]#[N+]CC: 42.2
O=C(O)n1ccnn1 → O=C=O.c1c[nH]nn1: 56.7
O=C(O)n1ccnn1 → C1=NN=NC1.O=C=O: 61.1
O=C(O)c1cnn[nH]1 → O=C=O.c1c[nH]nn1: 72.9